Isomers, calculated energies in kJ/mol (gas phase, no zero-point energy; best shapes found; from a machine-learned potential, ±2 kJ/mol)

| isomer | energy |
|---|---|
| C=CC1=CC(=O)C1 | 0 |
| C=C=CCC=C=O | 79 |
| O=C1CC2=CCC12 | 164 |
| OC1=CC2=CCC12 | 242 |

| isomer | energy |
|---|---|
| O=C=C/C=C\C(F)F | 0 |
| O=CC#CCC(F)F | 65 |
| OC=C=C=CC(F)F | 123 |
| O=CC1=CC1C(F)F | 139 |
| OC=C=C1CC1(F)F | 204 |